Lowest calculated barriers found (electronic energies, gas phase; from a machine-learned potential)

# CC(=O)C(=O)OSO
- C/C(O[S+]=O)=C(\[O-])O: activation energy 172 ± 2 kJ/mol; energy change 83 ± 9 kJ/mol